Calculated relative energies of isomers, kcal/mol (electronic energies, gas phase; best shapes found; machine-learned potential)

isomer,energy
CC(C)C(C)(Br)C=O,0
C[C@@H](CC=O)[C@H](C)Br,0
C[C@H]1C[C@@H](O)[C@@]1(C)Br,9 ± 1

isomer,energy
C=C1B(O)C(O)SC1=C=O,0
O=C1CC2=C1SC(O)B2O,0
C/C(B(O)C=O)=C1/SC1=O,7 ± 1
C=C(B(O)C=O)C(=S)C=O,8 ± 1
O=C1[C@]23C[C@@]12B(O)[C@H](O)S3,25 ± 1

isomer,energy
C[C@H](SN)[C@]12S[C@H]1CCN2C,0
CCN(C)C(=C=S)C(C)SN,29 ± 1
C/C=[N+](C)\C(=C\[S-])C(C)SN,33 ± 1
CCN(C)/C(=C\[S-])C(C)[S+]=N,46 ± 2

isomer,energy
[N-]=[N+]=CCS,0
C=C/N=N\S,10 ± 1
C/C=N\N=S,12 ± 1